Easiest reactions found, calculated (electronic energies, gas phase; reactants and products apart; closed-shell steps only)

{
  "reactant": "C#CC(C)(OC)C(C)(C)N",
  "reactions_kj_mol": [
    {
      "product": "C=C=C(C)C(C)(C)N.C=O",
      "barrier": 189,
      "reaction_energy": 35,
      "error": 3,
      "type": "loss of formaldehyde"
    },
    {
      "product": "C#CC(C)(OC)C(=C)C.N",
      "barrier": 312,
      "reaction_energy": 79,
      "error": 3,
      "type": "loss of ammonia"
    },
    {
      "product": "COC1=CC1(C)C(C)(C)N",
      "barrier": 341,
      "reaction_energy": 69,
      "error": 9
    },
    {
      "product": "C.C#CC(C)(OC)C(C)=N",
      "barrier": 449,
      "reaction_energy": 65,
      "error": 3,
      "type": "loss of methane"
    }
  ]
}
{
  "reactant": "C1PC2SN12",
  "reactions_kj_mol": [
    {
      "product": "[S-][N+]1=CPC1",
      "barrier": 116,
      "reaction_energy": -35,
      "error": 2,
      "type": "ring opening"
    },
    {
      "product": "S=CN1CP1",
      "barrier": 148,
      "reaction_energy": -94,
      "error": 9
    },
    {
      "product": "C1=NCPS1",
      "barrier": 157,
      "reaction_energy": -222,
      "error": 8
    }
  ]
}
{
  "reactant": "CCC1=C(C)NNCO1",
  "reactions_kj_mol": [
    {
      "product": "C=N.CCC(=O)C(C)=N",
      "barrier": 165,
      "reaction_energy": -12,
      "error": 3,
      "type": "retro-[4+2] cycloaddition"
    },
    {
      "product": "C=NNC(C)C(=O)CC",
      "barrier": 234,
      "reaction_energy": -6,
      "error": 3
    },
    {
      "product": "CCC(OC=N)C(C)=N",
      "barrier": 249,
      "reaction_energy": -87,
      "error": 3
    },
    {
      "product": "CCC(=O)/C(C)=N\\NC",
      "barrier": 292,
      "reaction_energy": -31,
      "error": 3
    },
    {
      "product": "CC/C(OC=N)=C(\\C)N",
      "barrier": 319,
      "reaction_energy": -69,
      "error": 3
    }
  ]
}
{
  "reactant": "CC1(N=O)C=N1.Cc1nnoc1N",
  "reactions_kj_mol": [
    {
      "product": "CC1=NN2O[C@]1(N)N1[C@@H]2[C@]1(C)N=O",
      "barrier": 120,
      "reaction_energy": 30,
      "error": 4,
      "type": "[4+2] cycloaddition"
    }
  ]
}
{
  "reactant": "C/C(Cl)=C(\\N)Br.CSCC(N)F",
  "reactions_kj_mol": [
    {
      "product": "CC(Cl)C(=N)Br.CSCC(N)F",
      "barrier": 141,
      "reaction_energy": -32,
      "error": 4,
      "type": "hydrogen shift, carried by another molecule"
    },
    {
      "product": "CSC[C@H](F)N[C@](N)(Br)[C@H](C)Cl",
      "barrier": 261,
      "reaction_energy": -102,
      "error": 4,
      "type": "addition"
    },
    {
      "product": "CS[C@H]([C@@H](N)F)[C@@](C)(Cl)[C-]([NH3+])Br",
      "barrier": 301,
      "reaction_energy": 118,
      "error": 4,
      "type": "addition"
    }
  ]
}
{
  "reactant": "COC(=O)C(Cl)Cl",
  "reactions_kj_mol": [
    {
      "product": "CO[C@]1(Cl)O[C@@H]1Cl",
      "barrier": 285,
      "reaction_energy": 142,
      "error": 2
    },
    {
      "product": "COC(O)=C(Cl)Cl",
      "barrier": 297,
      "reaction_energy": 101,
      "error": 2,
      "type": "[1,3] hydrogen shift"
    },
    {
      "product": "CO.O=C=C(Cl)Cl",
      "barrier": 332,
      "reaction_energy": 207,
      "error": 2,
      "type": "loss of methanol"
    },
    {
      "product": "COC(Cl)C(=O)Cl",
      "barrier": 336,
      "reaction_energy": 39,
      "error": 2
    },
    {
      "product": "CCl.O=C1OC1Cl",
      "barrier": 339,
      "reaction_energy": 158,
      "error": 2,
      "type": "loss of chloromethane"
    },
    {
      "product": "Cl.O=C1OCC1Cl",
      "barrier": 368,
      "reaction_energy": 49,
      "error": 2,
      "type": "loss of hydrogen chloride"
    },
    {
      "product": "CC(=O)OC(Cl)Cl",
      "barrier": 405,
      "reaction_energy": -27,
      "error": 9
    },
    {
      "product": "C=O.O[C]C(Cl)Cl",
      "barrier": 446,
      "reaction_energy": 341,
      "error": 2,
      "type": "loss of formaldehyde"
    }
  ]
}
{
  "reactant": "ClC(Cl)C1CCC1",
  "reactions_kj_mol": [
    {
      "product": "Cl.ClC=C1CCC1",
      "barrier": 250,
      "reaction_energy": 76,
      "error": 2,
      "type": "loss of hydrogen chloride"
    },
    {
      "product": "Cl[Cl+][CH-]C1CCC1",
      "barrier": 276,
      "reaction_energy": 248,
      "error": 9,
      "type": "[1,2] shift of a group"
    },
    {
      "product": "C=C.C=CC(Cl)Cl",
      "barrier": 293,
      "reaction_energy": 108,
      "error": 9,
      "type": "retro-[2+2] cycloaddition"
    },
    {
      "product": "CC/C=C/C(Cl)Cl",
      "barrier": 337,
      "reaction_energy": -11,
      "error": 9
    }
  ]
}
{
  "reactant": "C#CC1C=NCN=C1O",
  "reactions_kj_mol": [
    {
      "product": "C=C1[C@H]2C(O)=NC=N[C@@H]12",
      "barrier": 179,
      "reaction_energy": -21,
      "error": 3
    },
    {
      "product": "C#C.Oc1ccncn1",
      "barrier": 195,
      "reaction_energy": -25,
      "error": 3,
      "type": "loss of acetylene"
    },
    {
      "product": "C=C=C/C=N\\CN=C=O",
      "barrier": 198,
      "reaction_energy": 0,
      "error": 3
    },
    {
      "product": "C#C/C=C(\\O)N=C.C#N",
      "barrier": 206,
      "reaction_energy": 117,
      "error": 3,
      "type": "retro-[4+2] cycloaddition"
    },
    {
      "product": "C#C/C=C/N=C.N#CO",
      "barrier": 273,
      "reaction_energy": 174,
      "error": 3,
      "type": "retro-[4+2] cycloaddition"
    }
  ]
}